Computed reactions, easiest found (gas phase, electronic energies; products apart; closed-shell steps only; machine-learned potential)

**CCC1CCC1(C)C**

| product | barrier (kcal/mol) | reaction energy (kcal/mol) |
|---|---|---|
| C/C=C/CCC(C)C | 66.0 ± 2.0 | -2.3 ± 0.3 |
| C=C(C)C.C=CCC | 66.1 ± 2.0 | +20.8 ± 0.3 |
| C=C.CCC=C(C)C | 69.6 ± 2.0 | +22.7 ± 0.4 |

**CN=C=C(S)/C(C)=N\C**

| product | barrier (kcal/mol) | reaction energy (kcal/mol) |
|---|---|---|
| C/N=C(/C)[C-](C#N)[SH+]C | 49.4 ± 2.1 | +13.3 ± 0.7 |
| C=N[C]/C(S)=C(/C)NC | 53.4 ± 0.6 | +13.5 ± 0.6 |
| C/N=C\C(=S)/C(C)=N\C | 54.2 ± 2.1 | -4.3 ± 0.6 |
| C=C(NC)C(S)=C=NC | 60.8 ± 0.6 | +0.5 ± 0.6 |

**COC1=C(CF)CC1**

| product | barrier (kcal/mol) | reaction energy (kcal/mol) |
|---|---|---|
| C=C(CF)C(=C)OC | 37.6 ± 0.6 | -7.2 ± 0.6 |
| C=C1CCC1(F)OC | 51.7 ± 0.6 | -6.6 ± 0.6 |
| CC1(CF)CCC1=O | 63.2 ± 2.1 | -26.2 ± 0.6 |

**[BH3-][O+]=S(=O)(Cl)Cc1cccs1**

| product | barrier (kcal/mol) | reaction energy (kcal/mol) |
|---|---|---|
| BO[SH](=O)(Cl)Cc1cccs1 | 31.1 ± 0.8 | +1.7 ± 0.8 |
| B.O=S(O)(Cl)=Cc1cccs1 | 67.5 ± 0.8 | +52.0 ± 0.8 |
| O[S+](Cc1cccs1)O[BH2-]Cl | 68.6 ± 0.8 | -47.2 ± 0.8 |